Isomers by computed energy, eV (electronic energies, gas phase; best shapes found; from a machine-learned potential, ±0.03 eV)

isomer,energy
CN1CCCC1=O,0.00
CN1CCC=C1O,1.24
C=CC/C(O)=N/C,1.37
C[NH+]1CCC=C1[O-],1.72
C[N+]1=C(O)CC[CH-]1,2.69

isomer,energy
C=C([O-])Cc1ccc(F)cc1,0.00
C=C(O)[CH-]c1ccc(F)cc1,0.68
C=C(O)Cc1c[c-]c(F)cc1,1.37
C=C([CH2-])Oc1ccc(F)cc1,1.65
[CH-]=C(O)Cc1ccc(F)cc1,1.85
[CH-]=C(F)/C=C\C1=COC(=C)C1,3.28